Dissociation, calculated barrier (gas phase, no zero-point energy; closed-shell steps only)

(barrier; kJ/mol)
CCCC(O)(Br)NC>>CCC/C(O)=[NH+]\C.[Br-]  15 ± 2
C=C/C(S)=C(\C)N(C)NS>>C=CC(=[SH+])/C(C)=N/C.[NH-]S  106 ± 9
C=NN(CCCC)OSN>>C=NN([O-])CCCC.[NH2+]=S  143 ± 9
CC(=C=C=CO)SNN>>CC([S-])=C=C=CO.N=[NH2+]  177 ± 9